Easiest calculated reactions found for FC(F)(F)OCN=C=S, by partner (electronic energies, gas phase; relative to separate molecules; ±4 kJ/mol)

| partner | products | barrier (kJ/mol) | reaction energy (kJ/mol) |
|---|---|---|---|
| hydroxyborane | FC(F)(F)OCN1[BH2-][OH+]C1=S | 65 | 24 |
| hydrogen bromide | FC(F)(F)OCNC(=S)Br | 97 | -45 |
| isoprene | CC1=CCC(=S)N(COC(F)(F)F)C1 | 126 | -136 |
| 1-methoxybutadiene | CO/C=C/CCC(=S)/N=C/OC(F)(F)F | 152 | -47 |
| methyl vinyl ether | COCCC(=S)/N=C\OC(F)(F)F | 158 | -42 |
| hydrogen cyanide | N=CC(=S)/N=C\OC(F)(F)F | 194 | 6 |